Loss of hydrogen chloride, calculated barrier and reaction energy (electronic energies, gas phase; products apart; closed-shell steps only; from a machine-learned potential, ±3 kJ/mol)

(barrier, reaction energy; kJ/mol)
- C=C[C@H](S)[C@@H](Cl)CCC → C=C/C(S)=C\CCC.Cl: 241, 59
- CC(C)(Cl)CC(S)CN → CC(C)=CC(S)CN.Cl: 202, 84
- CC(CCl)OC(C)(C)CN → C=C(C)OC(C)(C)CN.Cl: 262, 66
- CCC(=C=O)[C@H](C)[C@H](N)Cl → CCC(=C=O)/C(C)=C\N.Cl: 125, 67
- C[C@H](C=N)[C@@H](CF)[C@@](C)(N)Cl → C=C(N)[C@H](CF)[C@H](C)C=N.Cl: 312, 65
- CC(Cl)(CBr)/C(O)=C\S → C/C(CBr)=C(/O)C=S.Cl: 133, 17